Computed reactions, easiest found (gas phase, electronic energies; relative to the pair in contact; products in contact; from a machine-learned potential)

Reactant: O=[N+]([O-])C1CO1.[CH2-]C#N
Product: N#CCCC=O.O=N[O-]
Barrier: 26 ± 3 kJ/mol
Reaction energy: -278 ± 3 kJ/mol

Reactant: O=[N+]([O-])C1CO1.[CH2-]C#N
Product: CC#N.[O-][N+]([O-])=C1CO1
Barrier: 33 ± 3 kJ/mol
Reaction energy: -21 ± 3 kJ/mol

Reactant: O=[N+]([O-])C1CO1.[CH2-]C#N
Product: N#CC[O-].O=NC1CO1
Barrier: 79 ± 3 kJ/mol
Reaction energy: -48 ± 3 kJ/mol

Reactant: O=[N+]([O-])C1CO1.[CH2-]C#N
Product: N#CCC1CO1.O=N[O-]
Barrier: 119 ± 3 kJ/mol
Reaction energy: -175 ± 3 kJ/mol

Reactant: O=[N+]([O-])C1CO1.[CH2-]C#N
Product: C=C=NC1CO1.O=N[O-]
Barrier: 147 ± 3 kJ/mol
Reaction energy: -22 ± 3 kJ/mol

* * *

Reactant: [CH2-]C#N.c1cc(C2CO2)ccn1
Product: N#CCCC([O-])c1ccncc1
Barrier: 49 ± 4 kJ/mol
Reaction energy: -176 ± 4 kJ/mol

Reactant: [CH2-]C#N.c1cc(C2CO2)ccn1
Product: N#CCC(C[O-])c1ccncc1
Barrier: 59 ± 4 kJ/mol
Reaction energy: -148 ± 4 kJ/mol

Reactant: [CH2-]C#N.c1cc(C2CO2)ccn1
Product: C1=C[N-]C=CC=1C1CO1.CC#N
Barrier: 79 ± 4 kJ/mol
Reaction energy: 63 ± 4 kJ/mol

Reactant: [CH2-]C#N.c1cc(C2CO2)ccn1
Product: CC#N.c1cc(C2[CH-]O2)ccn1
Barrier: 91 ± 4 kJ/mol
Reaction energy: 68 ± 4 kJ/mol

Reactant: [CH2-]C#N.c1cc(C2CO2)ccn1
Product: CC#N.[c-]1cc(C2CO2)ccn1
Barrier: 117 ± 4 kJ/mol
Reaction energy: 96 ± 4 kJ/mol

Reactant: [CH2-]C#N.c1cc(C2CO2)ccn1
Product: N#CCCOC=C1C=C[N-]C=C1
Barrier: 176 ± 4 kJ/mol
Reaction energy: -80 ± 4 kJ/mol

Reactant: [CH2-]C#N.c1cc(C2CO2)ccn1
Product: C=C([O-])c1ccncc1.CC#N
Barrier: 191 ± 9 kJ/mol
Reaction energy: -187 ± 4 kJ/mol